Easiest reactions found, calculated (gas phase, electronic energies; products apart; closed-shell steps only; ±1.4 kJ/mol)

Start: CC(=O)C[C@H]1C[C@H]1O
1. CC(=O)CCCC=O; barrier 267 kJ/mol   ΔE = -71 kJ/mol
2. C=C(O)C[C@H]1C[C@H]1O; barrier 287 kJ/mol   ΔE = 47 kJ/mol
3. C/C(O)=C\[C@H]1C[C@H]1O; barrier 294 kJ/mol   ΔE = 54 kJ/mol
4. C=C(CO)CC(C)=O; barrier 297 kJ/mol   ΔE = -26 kJ/mol
5. C.O=C1C[C@H]2C[C@H]2O1; barrier 315 kJ/mol   ΔE = -11 kJ/mol
6. CC(=O)CC1C=C1.O; barrier 363 kJ/mol   ΔE = 169 kJ/mol